[R]C1CO1 with bromide: calculated barriers for 7 substituents R (gas phase, no zero-point energy; relative to the pair in contact; lowest routes found)

R = 2-oxopropyl: CC(=O)CC1CO1.[Br-] → CC(=O)CC([O-])CBr

R,barrier / kJ/mol,reaction energy / kJ/mol
fluoro,52 ± 1,+15 ± 2
phenoxy,59 ± 3,+15 ± 4
methylsulfonyl,66 ± 2,+20 ± 3
methylthio,70 ± 2,+31 ± 2
cyano,71 ± 2,+43 ± 2
2-oxopropyl,79 ± 2,+63 ± 3
acetamido,118 ± 3,+96 ± 3